Lowest calculated barriers found (gas phase, no zero-point energy; reactants and products apart)

Start: O=C1OC2=C(F)N1S2
  O=C1N=C(F)C(=S)O1   barrier 3 ± 9 kJ/mol, ΔE = -552 ± 9 kJ/mol


Start: CC(=O)/C=C\C#N.P
  C/C(O)=C/C(P)C#N   barrier 152 ± 2 kJ/mol, ΔE = -63 ± 2 kJ/mol


Start: C=CCC(O)C#N
  C=CC.N#CC=O   barrier 187 ± 2 kJ/mol, ΔE = 93 ± 2 kJ/mol
  C=CCN=C=CO   barrier 230 ± 2 kJ/mol, ΔE = 159 ± 2 kJ/mol
  C=CCC=O.[C-]#[NH+]   barrier 265 ± 2 kJ/mol, ΔE = 141 ± 2 kJ/mol
  C[C@@H]1C[C@H](C#N)O1   barrier 286 ± 2 kJ/mol, ΔE = 28 ± 2 kJ/mol
  N#CC1(O)CCC1   barrier 302 ± 2 kJ/mol, ΔE = 5 ± 2 kJ/mol
  N#CC1CCCO1   barrier 315 ± 2 kJ/mol, ΔE = -35 ± 2 kJ/mol